Calculated reactions, lowest barriers found (gas phase, electronic energies; reactants and products apart; closed-shell steps only; from a machine-learned potential)

Start: BO.C[Si](C)(C)c1ccco1

| product | reaction energy (kcal/mol) | barrier (kcal/mol) | kind |
|---|---|---|---|
| C[Si](C)(C)C1=CCC(BO)O1 | -14.9 ± 0.8 | 29.8 ± 0.8 | addition |
| C[Si](C)(C)[C@@H]1C=C[C@@H](BO)O1 | -7.9 ± 0.8 | 35.1 ± 0.8 | addition |
| BOC1([Si](C)(C)C)CC=CO1 | 5.4 ± 0.8 | 49.7 ± 0.8 | addition |
| BOC1([Si](C)(C)C)C=CCO1 | 7.7 ± 0.8 | 49.7 ± 0.8 | addition |
| BO[C@@H]1C=C[C@@H]([Si](C)(C)C)O1 | 5.5 ± 0.8 | 54.3 ± 0.8 | addition |
| BOC1CC=C([Si](C)(C)C)O1 | -1.4 ± 0.8 | 57.9 ± 0.8 | addition |

Start: P.c1coc(C2CCC2)c1

| product | reaction energy (kcal/mol) | barrier (kcal/mol) | kind |
|---|---|---|---|
| PC1(C2CCC2)C=CCO1 | -1.1 ± 0.7 | 41.4 ± 0.7 | addition |
| PC1C=C(C2CCC2)OC1 | -6.7 ± 0.7 | 46.9 ± 2.1 | addition |
| P[C@@H]1C=CO[C@H]1C1CCC1 | -5.1 ± 0.7 | 47.8 ± 2.1 | addition |
| PC1(C2CCC2)CC=CO1 | -5.2 ± 0.7 | 52.8 ± 0.7 | addition |
| PC1CC=C(C2CCC2)O1 | -5.9 ± 0.7 | 53.9 ± 0.7 | addition |

Start: P.c1coc(-c2cccs2)c1

| product | reaction energy (kcal/mol) | barrier (kcal/mol) | kind |
|---|---|---|---|
| PC1(c2cccs2)C=CCO1 | 0.6 ± 0.8 | 40.3 ± 0.8 | addition |
| PC1C=CS/C1=C1/CC=CO1 | 11.6 ± 0.8 | 44.8 ± 2.1 | addition |
| PC1(c2ccco2)C=CCS1 | 0.2 ± 0.8 | 45.2 ± 0.8 | addition |
| P[C@@H]1C=C[C@@H](c2cccs2)O1 | 1.2 ± 0.8 | 46.5 ± 0.8 | addition |
| P[C@@H]1C=C[C@@H](c2ccco2)S1 | -0.1 ± 0.8 | 50.6 ± 0.8 | addition |
| PC1CC=C(c2cccs2)O1 | -5.3 ± 0.8 | 54.3 ± 0.8 | addition |
| PC1CC=C(c2ccco2)S1 | -4.9 ± 0.8 | 54.7 ± 0.8 | addition |

Start: CSC=O

| product | reaction energy (kcal/mol) | barrier (kcal/mol) | kind |
|---|---|---|---|
| CS.[C-]#[O+] | 7.3 ± 0.3 | 60.8 ± 0.3 | loss of carbon monoxide |
| COC=S | 12.5 ± 0.3 | 61.5 ± 0.3 | [1,3] shift of a group |
| C=S.[C-]#[O+].[H][H] | 46.5 ± 0.3 | 70.4 ± 0.3 |  |
| C.O=C=S | -14.2 ± 0.3 | 86.9 ± 2.0 | loss of methane |